Calculated start, saddle point and product (gas phase, electronic energies; machine-learned potential, ±1.4 kcal/mol)

OC1CON1S → [O-]CC(O)N=[SH+] (ring opening)

11
reactant, positions in Å
O 1.83 -0.50 -0.01
C 0.48 -0.34 -0.21
C -0.09 0.88 -0.93
O -1.12 0.97 0.07
N -0.28 0.13 0.98
S -1.17 -0.96 1.89
H 2.16 0.30 0.42
H 0.10 -1.29 -0.59
H -0.49 0.74 -1.92
H 0.59 1.74 -0.89
H -1.74 -1.69 0.90

11
transition state, 24 kcal/mol above the reactant
O 1.32 -0.74 -0.22
C 0.02 -0.22 -0.17
C -0.18 1.06 -0.96
O -1.49 1.41 -0.79
N -0.40 0.13 1.18
S -0.48 -1.08 2.24
H 1.90 -0.10 0.20
H -0.63 -1.00 -0.59
H -0.01 0.88 -2.03
H 0.52 1.83 -0.62
H -0.30 -2.18 1.47

11
product, 24 kcal/mol relative to the reactant
O 1.06 -0.90 -0.31
C -0.17 -0.23 -0.16
C -0.20 1.09 -0.93
O -1.45 1.59 -1.07
N -0.52 0.08 1.21
S -0.26 -1.06 2.32
H 1.75 -0.33 0.04
H -0.93 -0.90 -0.59
H 0.16 0.90 -1.95
H 0.49 1.81 -0.47
H 0.34 -2.05 1.62

Changing bonds at start, saddle and product (Å; atoms numbered as listed): O4–N5 1.50, 2.59, 2.88


CO[C@](C)(Cl)O[C@@](C)(N)O → CC(N)=O.COC(C)=O.Cl

22
reactant, positions in Å
C -1.33 -0.45 -2.34
O -0.40 -0.25 -1.28
C -0.89 -0.27 -0.01
C -1.71 -1.48 0.35
Cl -2.11 1.20 0.19
O 0.11 -0.13 0.89
C 1.25 0.80 0.68
C 1.75 1.02 2.09
N 2.26 0.25 -0.15
O 0.83 1.97 0.07
H -0.80 -0.23 -3.25
H -1.69 -1.47 -2.36
H -2.17 0.24 -2.23
H -2.62 -1.53 -0.23
H -1.96 -1.43 1.41
H -1.10 -2.37 0.17
H 0.97 1.46 2.69
H 2.61 1.68 2.05
H 2.04 0.07 2.54
H 1.89 0.08 -1.07
H 2.61 -0.61 0.24
H -0.02 2.22 0.44

22
transition state, 3 kcal/mol above the reactant
C -1.45 -0.39 -2.28
O -0.39 -0.34 -1.32
C -0.69 -0.53 -0.05
C -1.76 -1.50 0.35
Cl -2.01 1.40 0.39
O 0.26 -0.38 0.79
C 1.40 0.79 0.60
C 1.63 1.08 2.06
N 2.50 0.26 -0.05
O 0.87 1.78 -0.13
H -1.00 -0.07 -3.21
H -1.83 -1.40 -2.37
H -2.23 0.31 -1.98
H -2.68 -1.33 -0.20
H -1.95 -1.40 1.41
H -1.38 -2.51 0.13
H 0.69 1.41 2.51
H 2.37 1.88 2.13
H 1.98 0.20 2.59
H 2.31 0.09 -1.03
H 2.90 -0.54 0.41
H -0.06 1.95 0.16

22
product, -23 kcal/mol relative to the reactant
C -1.03 -0.93 -1.91
O 0.10 -1.26 -1.09
C -0.07 -1.54 0.21
C -1.47 -1.57 0.75
Cl -2.23 2.28 0.09
O 0.91 -1.73 0.89
C 1.31 1.39 0.15
C 1.04 1.44 1.63
N 2.42 0.73 -0.24
O 0.60 1.98 -0.67
H -0.62 -0.67 -2.88
H -1.69 -1.78 -2.01
H -1.56 -0.07 -1.50
H -1.93 -0.58 0.67
H -1.43 -1.87 1.79
H -2.09 -2.27 0.19
H -0.03 1.41 1.80
H 1.42 2.38 2.01
H 1.52 0.62 2.16
H 2.51 0.57 -1.23
H 2.76 -0.01 0.36
H -0.95 2.26 -0.25

Bond lengths, start to saddle to product (Å; atoms in order): C3–Cl5 1.93, 2.38, 4.39; O6–C7 1.49, 1.64, 3.23; O10–H22 0.96, 0.99, 1.62; Cl5–H22 2.34, 2.04, 1.33